Lowest calculated barriers found (gas phase, no zero-point energy; products apart; ±0.6 kcal/mol)

Reactions of CC(CN=N)C(=N)N

| product | reaction energy (kcal/mol) | barrier (kcal/mol) |
|---|---|---|
| CC1C=NNC1(N)N | -11.9 | 34.2 |
| CC1CNNNC1=N | 14.7 | 49.5 |
| CC(C#N)CN=N.N | 10.3 | 64.2 |
| CC(/C=N/N)C(=N)N | -5.9 | 65.1 |
| CC(CN=N)=C(N)N | 7.5 | 65.6 |
| CCCN=N.N=C=N | 22.4 | 98.3 |